Loss of acetic acid: 8 computed examples (gas phase, electronic energies; products apart; closed-shell steps only)

(reaction energy, barrier; kJ/mol)
- C=C=CCC(C)(O)O → C=C=CC.CC(=O)O: 0 ± 1, 335 ± 1
- C=C=CCC(C)(O)O → C=CC=C.CC(=O)O: -54 ± 1, 179 ± 1
- C[C@H](O)O[C@@](C)(F)/N=C/O → C/C(F)=N/CO.CC(=O)O: +14 ± 3, 192 ± 3
- CC(=O)ON(C)S → C=NS.CC(=O)O: -99 ± 2, 141 ± 2
- C=CCP(C)OC(C)=O → C=CCP=C.CC(=O)O: +153 ± 3, 194 ± 3
- C=CCP(C)OC(C)=O → C=C/C=P/C.CC(=O)O: +124 ± 3, 178 ± 3
- C=CCC(C)C(C)(O)O → C=CCCC.CC(=O)O: -7 ± 2, 343 ± 2
- CC(=O)ON(C)S → CC(=O)O.CN=S: -41 ± 9, 86 ± 2